Computed reactions, easiest found (gas phase, no zero-point energy; relative to the pair in contact; products in contact; machine-learned potential)

**CC(C)C1CO1.[OH-]**

| product | barrier (kcal/mol) | reaction energy (kcal/mol) |
|---|---|---|
| CC(C)C([O-])CO | 10.6 ± 0.3 | -34.0 ± 0.3 |
| CC(C)C1[CH-]O1.O | 10.6 ± 0.3 | 10.0 ± 0.3 |
| CC(C)C(O)C[O-] | 12.6 ± 0.3 | -32.3 ± 0.3 |
| O.[CH2-][C@H](C)[C@@H]1CO1 | 21.3 ± 0.3 | 20.4 ± 0.3 |
| C=C([O-])C(C)C.O | 39.1 ± 2.0 | -50.7 ± 0.3 |
| CC(C)COC[O-] | 58.8 ± 0.3 | -23.8 ± 0.3 |